Isomers, calculated energies in kJ/mol (gas phase, no zero-point energy; best shapes found; machine-learned potential)

C[C@H]1CO[C@]2(C)CCP12  0
C=C1CCPC(C)CO1  38 ± 3
C=C(C)P1CCC1(C)O  44 ± 3
CC1=CCP1C(C)CO  56 ± 3

C=C(Br)N1CNSC1  0
C=NSC/N=C(\C)Br  8 ± 2
C=NSC(C)(Br)N=C  22 ± 2
C=NC(C)(Br)CN=S  71 ± 9

C#CC(O)C(C)=O  0
C#CC(=O)C(C)O  2 ± 1
C#C[C@]1(O)O[C@H]1C  85 ± 1

CC#CC(C)(N)C(C)C  0
C/C=C1/NC1(C)C(C)C  28 ± 3
C[C@H]1C[C@@H](C)[C-]2[NH2+][C@]21C  136 ± 3
CC#CC(C)([NH3+])[C-](C)C  315 ± 3

CC1(CO)CCCOP1Cl  0
CC1(Cl)CCCOP1CO  82 ± 3
C=CCC(C)(Cl)P(O)CO  120 ± 3
CC(Cl)(CCC=O)PCO  173 ± 3

CN(CC(=O)O)C(=O)O  0
CN1CC(O)(O)OC1=O  40 ± 3
CN1CC(OO)OC1=O  326 ± 3
CN(C)C(=O)OOC=O  342 ± 3
CN1CC(O)OOC1=O  347 ± 3
CN(CC=O)C(=O)OO  365 ± 3
CNCC1OOC(=O)O1  379 ± 3
CN1C[C@H]2OO[C@]1(O)O2  436 ± 3

C=C(NC)C(C)(F)Br  0
C/N=C(/C)C(C)(F)Br  3 ± 2
[CH-]=C([NH2+]C)C(C)(F)Br  259 ± 2

C[C@H]1CO[C@@H]([C@H](N)F)C1=O  0
C[C@H]1CO[C@H](N)[C@@H](F)C1=O  22 ± 3
CC1=C(O)[C@H]([C@H](N)F)OC1  41 ± 3
CC(=C=O)COCC(N)F  102 ± 3
CC(C=O)CO/C=C(\N)F  117 ± 3

CCOC(CC)OC(C)=O  0
CC[C@H]1OCC[C@](C)(O)O1  12 ± 2
CCC(O)OCCC(C)=O  40 ± 2
C=C[C@](C)(O)O[C@H](O)CC  77 ± 2
C=C(O)CCOC(O)CC  93 ± 2

CC1=C(Cl)C(N)OC1=O  0
CC(=C=O)C(Cl)C(N)=O  50 ± 3
C/C(C(=O)O)=C(\Cl)C=N  61 ± 3
C[C@H]1C(=O)O[C@@H]2N[C@@]21Cl  99 ± 3